Isomers by computed energy, kcal/mol (electronic energies, gas phase; best shapes found; from a machine-learned potential, ±0.6 kcal/mol)

COCc1ncccn1  0.0
COC=C1N=CCC=N1  23.5
CO/C=C1\N=CC=CN1  26.1